Calculated reaction energies (gas phase, no zero-point energy; reactants and products apart; closed-shell steps only; from a machine-learned potential, ±0.8 kcal/mol)

Reactions of C=CC(=C)C=N.N#CC1=C(F)C1
* C=CC1=CN[C@@]2(C#N)C[C@@]2(F)C1, reaction energy -71 kcal/mol  ([4+2] cycloaddition)
* N#C[C@@]12CC(C=N)=CC[C@]1(F)C2, reaction energy -81 kcal/mol  ([4+2] cycloaddition)
* C=C[C@@]1(C=N)C[C@]2(F)C[C@]12C#N, reaction energy -48 kcal/mol  ([2+2] cycloaddition)
* C=C(C=N)[C@@H](C)[C@@]1(C#N)C=C1F, reaction energy -29 kcal/mol  (addition)
* N=CC1=CCC(C2=C(F)C2)=NC1, reaction energy -29 kcal/mol  ([4+2] cycloaddition)

* * *

Reactions of C=CC1C(=O)CC(C)=NP1N
* C/C=C\C(=O)C/C(C)=N\P=N, reaction energy +21 kcal/mol
* C=CC(P=N)C(=O)CC(C)=N, reaction energy +29 kcal/mol
* C=CC(P=N)C(=C)O.CC#N, reaction energy +45 kcal/mol
* C/C=C1/C(=O)CC(C)=NP1N, reaction energy -4 kcal/mol  ([1,3] hydrogen shift)

* * *

Reactions of C=C(NC)N(C=S)C(C)N
* CC=N.CN/C(C)=N/C=S, reaction energy +13 kcal/mol
* C/N=C1\CSCN1C(C)N, reaction energy -10 kcal/mol

* * *

Reactions of CCC(=N)/C(=N\C=N)SC
* C/C=C1\NC(N)N=C1SC, reaction energy -15 kcal/mol
* C#N.CCC(=N)C(=N)SC, reaction energy +8 kcal/mol  (loss of hydrogen cyanide)

* * *

Reactions of C1CONSC1.C=CC(F)ON
* C[C@@H]([C@H](F)ON)N1OCCCS1, reaction energy -25 kcal/mol  (addition)
* NOC(F)CCN1OCCCS1, reaction energy -21 kcal/mol  (addition)
* C[C@@H]([C@H](F)ON)[C@@H]1CCSNO1, reaction energy -30 kcal/mol  (addition)

* * *

Reactions of C=C([SiH3])/C=C\S
* C/C([SiH3])=C\C=S, reaction energy -4 kcal/mol  ([1,5] hydrogen shift)
* CC(=[SiH2])/C=C\S, reaction energy +16 kcal/mol  ([1,3] hydrogen shift)